Computed reactions, easiest found (electronic energies, gas phase; reactants and products apart; from a machine-learned potential)

# C=C=C=C(N)O.N[C@@]12C[C@@H]1P2
* CC#CC(N)=O.N[C@@]12C[C@@H]1P2, ΔE -29.6 ± 0.8 kcal/mol, Ea = 44.8 ± 0.8 kcal/mol
* C=C=C([C@H](N)O)P1[C@H]2C[C@]21N, ΔE -31.3 ± 0.8 kcal/mol, Ea = 46.0 ± 0.9 kcal/mol

# CC1(SCC#N)C=C1O
* CC1=C(O)C1.N#CC=S, ΔE 28.9 ± 0.6 kcal/mol, Ea = 32.1 ± 0.6 kcal/mol
* CC(C=C=O)SCC#N, ΔE -37.0 ± 0.6 kcal/mol, Ea = 60.2 ± 0.6 kcal/mol
* C[C@@]12SC[C]N[C@@H]1C2=O, ΔE 21.6 ± 0.6 kcal/mol, Ea = 60.6 ± 0.6 kcal/mol
* CC1(SCC#N)CC1=O, ΔE -18.3 ± 0.6 kcal/mol, Ea = 69.0 ± 0.6 kcal/mol

# CSCCN=O.N=CCC(O)=S
* CSC/C=N\OC(N)CC(O)=S, ΔE -37.1 ± 0.8 kcal/mol, Ea = 22.9 ± 0.8 kcal/mol

# OC/N=C(\F)C1CN1
* C=[NH+][CH-]/C(F)=N/CO, ΔE 9.5 ± 0.6 kcal/mol, Ea = 43.5 ± 0.6 kcal/mol
* C=O.N=C(F)C1CN1, ΔE 14.5 ± 0.6 kcal/mol, Ea = 52.0 ± 0.6 kcal/mol
* F.OCN=C=C1CN1, ΔE 44.1 ± 0.6 kcal/mol, Ea = 60.1 ± 0.6 kcal/mol
* OCN/C(F)=C1\CN1, ΔE 22.1 ± 0.6 kcal/mol, Ea = 75.2 ± 0.6 kcal/mol
* NC/C=C(F)/N=C/O, ΔE -18.4 ± 0.6 kcal/mol, Ea = 80.9 ± 0.6 kcal/mol
* CN/C=C(F)/N=C/O, ΔE -14.9 ± 0.6 kcal/mol, Ea = 89.9 ± 0.6 kcal/mol

# C1CN2NC(O1)S2
* [S-]N1CCOC=[NH+]1, ΔE 1.8 ± 0.5 kcal/mol, Ea = 17.2 ± 0.5 kcal/mol
* [S-]C1[NH+]=NCCO1, ΔE -1.6 ± 0.5 kcal/mol, Ea = 20.7 ± 2.1 kcal/mol

# C=NC1(CC)[C@@H](C)[C@@H]1C
* C=CC(C)/C(CC)=N\C, ΔE -6.0 ± 0.6 kcal/mol, Ea = 35.1 ± 0.6 kcal/mol
* C=C.CN=C1[C@@H](C)[C@@H]1C, ΔE 36.1 ± 0.6 kcal/mol, Ea = 64.7 ± 0.6 kcal/mol

# CNP(C)CN.N=C/C(O)=C/O
* CNP(C)CN[C@@H](O)[C@H](O)C=N, ΔE -15.5 ± 0.8 kcal/mol, Ea = 47.2 ± 0.9 kcal/mol

# C/C=C1\CC1OC
* C=C/C(C)=C\OC, ΔE -23.9 ± 0.3 kcal/mol, Ea = 50.9 ± 0.3 kcal/mol
* C=O.CCC1=CC1, ΔE 22.2 ± 0.3 kcal/mol, Ea = 59.7 ± 0.3 kcal/mol
* CC#CCCOC, ΔE -8.8 ± 0.3 kcal/mol, Ea = 67.3 ± 2.0 kcal/mol
* CC=C1C=C1.CO, ΔE 34.8 ± 0.3 kcal/mol, Ea = 70.4 ± 0.3 kcal/mol